Calculated barriers (electronic energies, gas phase; relative to separate molecules)

# CC1=C2C[C@]1(C)[C@H](Br)O2
→ C=C1OC(Br)C(C)=C1C: Ea = 12.8 ± 2.1 kcal/mol  (ring opening)
→ C[C@]12CC(=O)[C@@]1(C)[C@H]2Br: Ea = 25.1 ± 2.1 kcal/mol  ([1,3] shift of a group)
→ C[C@H]1C2=[O+][C-](Br)[C@@]1(C)C2: Ea = 47.8 ± 3.5 kcal/mol  (hydrogen shift)


# C1=CCC=C1.O=C1C=CC(=O)C(OC(F)(F)F)=C1
→ O=C1C=CC(=O)[C@@]2(OC(F)(F)F)[C@H]3C=C[C@H](C3)[C@@H]12: Ea = 12.3 ± 1.3 kcal/mol  ([4+2] cycloaddition)
→ O=C1C(OC(F)(F)F)=CC(=O)[C@@H]2[C@H]1[C@H]1C=C[C@@H]2C1: Ea = 13.1 ± 1.3 kcal/mol  ([4+2] cycloaddition)


# FCOC#CCl.O=C/C=C\O
→ O=C(/C=C\O)/C(Cl)=C/OCF: Ea = 42.7 ± 0.8 kcal/mol  (addition)
→ O=C=C(Cl)C(/C=C\O)OCF: Ea = 50.8 ± 0.8 kcal/mol


# C[Si](C)(C)NC(C=O)C(=O)O
→ C[Si](C)(C)N/C=C/O.O=C=O: Ea = 24.7 ± 0.8 kcal/mol  (loss of carbon dioxide)
→ C[Si](C)(C)N/C(=C/O)C(=O)O: Ea = 63.1 ± 0.8 kcal/mol  ([1,3] hydrogen shift)
→ C[Si](C)(C)NC(C=O)=C(O)O: Ea = 65.1 ± 0.8 kcal/mol  ([1,3] hydrogen shift)
→ C[Si](C)(C)/N=C/C(=O)O.[C-]#[O+].[H][H]: Ea = 73.7 ± 0.8 kcal/mol
→ C[Si](C)(C)NCC=O.O=C=O: Ea = 75.4 ± 0.8 kcal/mol  (loss of carbon dioxide)